Loss of dimethylamine: 5 computed examples (gas phase, no zero-point energy; products apart; closed-shell steps only; ±0.6 kcal/mol)

barrier, reaction energy in kcal/mol
CSN[C@@H]([C@@H](P)Cl)N(C)C>>CNC.CSN/C=C(/P)Cl  52  +16
CN(C)CCCOS(=O)(=O)O>>C=CCOS(=O)(=O)O.CNC  64  +23
CCC(C)(OC)N(C)C>>C=C(CC)OC.CNC  69  +18
CN(C)CCCC(F)F>>C=CCC(F)F.CNC  69  +22
CCCN(C)C>>C=CC.CNC  71  +20